Partners for C=CN(C)C: lowest computed barriers found (gas phase, electronic energies; relative to separate molecules; products in contact; closed-shell steps only; ±3 kJ/mol)

barrier and reaction energy in kJ/mol
imidazole → C[C@@H]([C@@H]1C=NC=N1)N(C)C   96   -14
acetic acid → CC(=O)OC(C)N(C)C   46   -70
hydrazine → CC(NN)N(C)C   206   -77
nitric acid → CC=[N+](C)C.O=[N+]([O-])[O-]   6   -40
vinyl alcohol → CC(CC=O)N(C)C   75   -113
1-methoxybutadiene → CO[C@@H]1C=CCC[C@H]1N(C)C   118   -134
methylenetrimethylphosphorane → C=P(C)(C)CC(C)N(C)C   170   -79
silane → C[CH-][N+](C)(C)[SiH3]   175   152
trimethylphosphine → C[NH+](C)[CH-]CCP(C)C   304   166
hydrogen peroxide → CC(OO)N(C)C   112   -83